Easiest reactions found, calculated (gas phase, no zero-point energy; products apart; closed-shell steps only; ±0.014 eV)

From O=C(O)C[C@H]1C[C@@H]1O
  O=C(O)/C=C/CCO   Ea = 2.81 eV; ΔE -0.35 eV
  CC(C=O)CC(=O)O   Ea = 3.16 eV; ΔE -0.83 eV
  C[C@H]1C[C@@H]1O.O=C=O   Ea = 3.38 eV; ΔE -0.19 eV  (loss of carbon dioxide)
  O.O=C(O)CC1=CC1   Ea = 3.56 eV; ΔE 1.61 eV  (loss of water)
  O.O=C(O)CC1C=C1   Ea = 3.59 eV; ΔE 1.65 eV  (loss of water)